Calculated reactions, lowest barriers found (gas phase, no zero-point energy; reactants and products apart; closed-shell steps only; ±2 kJ/mol)

Reactions of CC1(F)CN1O.CCC(=[NH2+])[BH2-]S
1. CC[C@@](N)([OH+][BH2-]S)N1C[C@@]1(C)F; barrier 181 kJ/mol   reaction energy -199 kJ/mol

---

Reactions of C[Si](C)(N=C=S)/N=C\CN
1. C[Si](C)(N=C=S)NCC=N; barrier 191 kJ/mol   reaction energy -23 kJ/mol

---

Reactions of CCC/C=C(/S)C=N
1. CC/C=C\C(S)=C/N; barrier 138 kJ/mol   reaction energy -1 kJ/mol  ([1,5] hydrogen shift)
2. CCCCC(=S)C=N; barrier 245 kJ/mol   reaction energy -12 kJ/mol  ([1,3] hydrogen shift)
3. C=C/C(S)=C\NCC; barrier 287 kJ/mol   reaction energy 22 kJ/mol  ([1,5] shift of a group)

---

Reactions of C=CC(N)(CF)CCl
1. C=[C-]C([NH3+])(CF)CCl; barrier 291 kJ/mol   reaction energy 280 kJ/mol  ([1,3] hydrogen shift)
2. C=CC([NH3+])([CH-]Cl)CF; barrier 300 kJ/mol   reaction energy 259 kJ/mol  ([1,3] hydrogen shift)
3. C=CC([NH3+])([CH-]F)CCl; barrier 324 kJ/mol   reaction energy 298 kJ/mol  ([1,3] hydrogen shift)
4. C[C@@H]1N[C@@]1(CF)CCl; barrier 339 kJ/mol   reaction energy 34 kJ/mol
5. C=CC(=N)CF.CCl; barrier 432 kJ/mol   reaction energy 73 kJ/mol  (loss of chloromethane)

---

Reactions of C/C=C/CC(=S)OCN
1. C/C=C/CC(O)=S.C=N; barrier 187 kJ/mol   reaction energy 78 kJ/mol
2. C/C=C/CC1(S)NCO1; barrier 219 kJ/mol   reaction energy 93 kJ/mol
3. C=C[C@@H]1C[C@@]1(S)OCN; barrier 264 kJ/mol   reaction energy 110 kJ/mol

---

Reactions of C=C(CS)SCO
1. C=O.CC(=S)CS; barrier 145 kJ/mol   reaction energy 58 kJ/mol  (loss of formaldehyde)
2. CC1(SCO)CS1; barrier 203 kJ/mol   reaction energy -19 kJ/mol
3. C=C(S)CS.C=O; barrier 212 kJ/mol   reaction energy 74 kJ/mol  (loss of formaldehyde)
4. SCC1COCS1; barrier 294 kJ/mol   reaction energy -40 kJ/mol